Calculated reactions, lowest barriers found (electronic energies, gas phase; relative to the pair in contact; ±0.5 kcal/mol)

{
  "reactant": "C=CCCl.CC#[O+]",
  "reactions_kcal_mol": [
    {
      "product": "CC(=[OH+])C/C=C\\Cl",
      "reaction_energy": -19.6,
      "barrier": 8.6,
      "type": "addition"
    },
    {
      "product": "C/C=[O+]/C/C=C\\Cl",
      "reaction_energy": -3.4,
      "barrier": 25.6,
      "type": "addition"
    },
    {
      "product": "CC1=[O+]CC1CCl",
      "reaction_energy": -8.8,
      "barrier": 30.4,
      "type": "[2+2] cycloaddition"
    },
    {
      "product": "C=C=[O+]CCCCl",
      "reaction_energy": 18.9,
      "barrier": 39.4,
      "type": "addition"
    }
  ]
}